Easiest reactions found, calculated (electronic energies, gas phase; products apart)

Reactions of Cl/C=C(\Br)C1CN1

| product | barrier (eV) | reaction energy (eV) |
|---|---|---|
| C=[NH+][CH-]/C(Br)=C/Cl | 1.80 ± 0.02 | +0.60 ± 0.02 |
| N=C/C=C(/Br)CCl | 2.41 ± 0.09 | -0.73 ± 0.02 |
| C/N=C/C(Br)=C/Cl | 2.89 ± 0.02 | -0.49 ± 0.02 |

* * *

Reactions of CN(CN)CC(N)O

| product | barrier (eV) | reaction energy (eV) |
|---|---|---|
| CN(CN)CC=O.N | 1.73 ± 0.02 | +0.51 ± 0.02 |
| CN(CN)CC=N.O | 2.49 ± 0.02 | +0.58 ± 0.02 |
| C=N.CNCC(N)O | 2.55 ± 0.03 | +0.81 ± 0.02 |
| C[NH+](CN)C[C-](N)O | 3.13 ± 0.02 | +2.93 ± 0.03 |